Loss of methanethiol, calculated (gas phase, electronic energies; closed-shell steps only)

barrier in kJ/mol
- CSC1(C)CSC1=O → C=C1CSC1=O.CS: 278 ± 9
- CSC(O)=C=CCS → CS.O=C=C=CCS: 200 ± 2
- CN[C@@H](C)[C@@H](C)SC → C=CC(C)NC.CS: 332 ± 3
- C/C=C/CSSC → C/C=C/C=S.CS: 292 ± 2